Loss of fluoromethane, calculated barrier and reaction energy (electronic energies, gas phase; products apart; closed-shell steps only; machine-learned potential, ±0.7 kcal/mol)

barrier, reaction energy in kcal/mol
- NC(F)CCPCSCF → CF.NC(F)CCPC=S: 74, 22
- CC[C@H]1CO[C@]1(CC)CF → CCC1=C(CC)OC1.CF: 90, 28
- CC1=NC(=O)N=C(CF)NC1 → CC1=NC(=O)N=C=NC1.CF: 104, 54
- C[SiH2]C(C)(C)F → CC(C)=[SiH2].CF: 120, 55